Lowest calculated barriers found (electronic energies, gas phase; reactants and products apart; closed-shell steps only; ±0.8 kcal/mol)

reactant: C=CC(O)PO.O=C1SC12CC2
product: C=CC(O)P(O)SC1(C=O)CC1
reaction energy: -48.6 kcal/mol
barrier: 29.3 kcal/mol

---

reactant: C/N=C(\ON)C1=CCCCC1
product: CN=C=C1CCCCC1.N=O
reaction energy: 40.9 kcal/mol
barrier: 60.7 kcal/mol

reactant: C/N=C(\ON)C1=CCCCC1
product: C=C.C=CC(=C)/C(=N/C)ON
reaction energy: 50.3 kcal/mol
barrier: 68.9 kcal/mol

reactant: C/N=C(\ON)C1=CCCCC1
product: C=NC(ON)=C1CCCCC1
reaction energy: 6.3 kcal/mol
barrier: 77.8 kcal/mol

---

reactant: CC1=NNC1N.N=C/C=C(/S)Cl
product: C=C1[C@@H](N)NN1[C@H](C=N)[C@H](S)Cl
reaction energy: -3.5 kcal/mol
barrier: 38.2 kcal/mol

reactant: CC1=NNC1N.N=C/C=C(/S)Cl
product: C=C1[C@@H](N)NN1[C@@](S)(Cl)CC=N
reaction energy: -10.4 kcal/mol
barrier: 44.5 kcal/mol

---

reactant: CN(N)SN.CN1CC(=N)N1
product: CN(N)CC(=N)NSN(C)N
reaction energy: -27.7 kcal/mol
barrier: 46.8 kcal/mol

---

reactant: NCSC1=CN1.OC=C=S
product: NCS[C@@H]1N[C@H]1SC#CO
reaction energy: -51.5 kcal/mol
barrier: 10.2 kcal/mol

reactant: NCSC1=CN1.OC=C=S
product: NCS[C@@]12N[C@@H]1S/C2=C\O
reaction energy: -69.8 kcal/mol
barrier: 11.6 kcal/mol

---

reactant: C=N/C=C1/CO1.NC1(F)COC1
product: C/N=C\C1(NC2(F)COC2)CO1
reaction energy: -25.2 kcal/mol
barrier: 35.0 kcal/mol

---

reactant: C[C@@H]1C(C)(C)[C@@H](N)[C@]1(C)Cl
product: CC1=C(N)C(C)(C)C1C.Cl
reaction energy: 16.9 kcal/mol
barrier: 51.0 kcal/mol

---

reactant: C=C(C)N/C(C)=N/C
product: C#CC.CNC(C)=N
reaction energy: 31.1 kcal/mol
barrier: 61.1 kcal/mol

reactant: C=C(C)N/C(C)=N/C
product: C/N=C(\C)N=C(C)C
reaction energy: -1.3 kcal/mol
barrier: 64.4 kcal/mol

reactant: C=C(C)N/C(C)=N/C
product: C.C=C(C)N=C=NC
reaction energy: 18.9 kcal/mol
barrier: 92.2 kcal/mol